Computed reactant, transition state and product (gas phase, no zero-point energy; ±0.5 kcal/mol)

COC(C)C(=S)Br → C/C=C(/S)Br.C=O (loss of formaldehyde)

14
reactant, positions in Å
C 1.78 -0.11 -0.79
O 0.62 0.67 -0.52
C -0.47 -0.12 -0.14
C -1.70 0.78 -0.10
C -0.28 -0.80 1.21
S -0.69 -2.31 1.55
Br 0.47 0.37 2.52
H 2.13 -0.62 0.11
H 1.57 -0.84 -1.57
H 2.54 0.58 -1.13
H -0.62 -0.93 -0.85
H -1.56 1.57 0.64
H -1.83 1.23 -1.08
H -2.58 0.20 0.16

14
transition state, 45 kcal/mol above the reactant
C 1.75 -0.16 -0.99
O 0.54 -0.60 -0.88
C -0.47 -0.21 0.74
C -1.75 -0.84 0.30
C -0.22 1.15 0.78
S 1.32 1.66 1.14
Br -1.43 2.33 -0.09
H 1.90 0.83 -0.09
H 1.97 0.45 -1.86
H 2.56 -0.80 -0.62
H 0.17 -0.80 1.39
H -1.58 -1.89 0.09
H -2.13 -0.35 -0.59
H -2.48 -0.75 1.10

14
product, 12 kcal/mol relative to the reactant
C 1.21 -0.96 -1.50
O 0.49 -1.90 -1.70
C -0.38 -0.03 1.01
C -1.68 -0.61 0.59
C 0.14 1.16 0.67
S 1.63 1.75 1.37
Br -0.76 2.34 -0.52
H 2.16 2.22 0.23
H 1.06 0.01 -2.01
H 2.06 -1.01 -0.80
H 0.25 -0.64 1.65
H -1.51 -1.49 -0.03
H -2.27 0.10 0.01
H -2.26 -0.92 1.46

Bond lengths, start to saddle to product (Å; atoms in order): C1–H8 1.09, 1.35, 3.74; O2–C3 1.40, 1.94, 3.40; S6–H8 3.59, 1.59, 1.34


CC(N)[SiH2]CC#N → C=C=N[SiH2]C(C)N ([1,3] shift of a group)

17
reactant, positions in Å
C -1.42 1.37 -1.10
C -0.54 0.21 -0.66
N -1.23 -1.08 -0.56
Si 0.30 0.46 1.01
C 1.50 -0.97 1.29
C 2.47 -1.03 0.21
N 3.22 -1.03 -0.68
H -2.24 1.53 -0.39
H -1.86 1.17 -2.08
H -0.86 2.30 -1.17
H 0.27 0.09 -1.38
H -1.51 -1.40 -1.48
H -2.07 -0.99 -0.01
H 1.04 1.74 1.07
H -0.71 0.43 2.08
H 2.02 -0.86 2.24
H 0.93 -1.89 1.30

17
transition state, 56 kcal/mol above the reactant
C -1.35 1.44 -1.25
C -0.38 0.28 -1.04
N -1.03 -1.05 -0.96
Si 0.52 0.36 0.61
C 1.53 -1.28 2.07
C 2.02 -1.05 0.82
N 2.21 -0.56 -0.26
H -2.02 1.55 -0.40
H -1.97 1.26 -2.13
H -0.82 2.38 -1.39
H 0.34 0.24 -1.85
H -1.42 -1.32 -1.85
H -1.81 -1.00 -0.31
H 1.25 1.57 1.00
H -0.66 0.21 1.51
H 2.07 -0.88 2.92
H 0.83 -2.08 2.21

17
product, 13 kcal/mol relative to the reactant
C -1.49 1.61 -1.50
C -0.56 0.46 -1.10
N -1.22 -0.84 -0.95
Si 0.35 0.79 0.51
C 2.21 -2.18 2.23
C 1.91 -1.21 1.41
N 1.69 -0.31 0.62
H -2.24 1.79 -0.73
H -2.01 1.37 -2.43
H -0.94 2.54 -1.66
H 0.21 0.35 -1.86
H -1.60 -1.15 -1.84
H -2.00 -0.77 -0.31
H 0.92 2.15 0.53
H -0.60 0.62 1.64
H 2.80 -1.98 3.11
H 1.87 -3.19 2.03

Changing bonds at start, saddle and product (Å; atoms numbered as listed): Si4–C5 1.89, 2.42, 3.91; Si4–N7 3.68, 2.11, 1.74